Isomers by computed energy, eV (gas phase, electronic energies; best shapes found; machine-learned potential)

[C-]#[N+]C(=O)CCC(=C)C  0.00
CC12CCC(=O)N=C1C2  0.22 ± 0.03
CC12CC=C(O)N=C1C2  0.78 ± 0.03
C=C1N=C2CCC1(C)O2  1.37 ± 0.03

C=C1OC(=O)/C1=N/SC  0.00
C/C=C1/OC(=O)/C1=N/S  0.12 ± 0.09
CCC(=O)C(=C=O)N=S  0.26 ± 0.09
CCC(=O)SN=C=C=O  0.92 ± 0.09

CCCC(C)C(C)=N  0.00
CCC/C(C)=C(/C)N  0.15 ± 0.02
[CH2-]/C([NH3+])=C(\C)CCC  2.93 ± 0.02

CC(P)(Cl)ON  0.00
NOC(P)CCl  0.21 ± 0.02
CC(P)(Cl)[NH2+][O-]  0.71 ± 0.02

O=C[C@H](Br)O[C@H](Br)PF  0.00
F[C@H]1OP[C@@H](Br)O[C@H]1Br  0.02 ± 0.03
O[C@@]1(F)P[C@@H](Br)O[C@H]1Br  0.35 ± 0.03
O=C(F)[C@H](Br)O[C@@H](P)Br  0.37 ± 0.03

C=CC(C)(C)/C(Cl)=C/C  0.00
C/C=C(\Cl)[C@]1(C)C[C@@H]1C  0.11 ± 0.03
C=C[C@]1(C)C[C@]1(Cl)CC  0.28 ± 0.03
C=C[C@]1(Cl)[C@@H](C)C1(C)C  0.31 ± 0.03
C=C[C@]1(Cl)[C@H](C)C1(C)C  0.33 ± 0.03
C[C@H]1C[C@@H]2C(C)(C)[C@]12Cl  0.43 ± 0.03

C=C(N)C(=O)SCCO  0.00
C=C(N)C(=O)C(O)CS  0.14 ± 0.03
C/C(N)=C(/O)SCC=O  0.44 ± 0.03
C=C(N)[C@]1(O)SC[C@@H]1O  0.48 ± 0.03
C/C(N)=C(/O)C(O)C=S  0.72 ± 0.03

C/C=C(\Br)BNC1NC=C(Br)S1  0.00
C/C=C(\Br)[BH2-]/[NH+]=c1/[nH]cc(Br)s1  0.64 ± 0.04
CCC1(Br)[BH2-][NH+]1c1ncc(Br)s1  0.88 ± 0.04
C/C=C(\Br)[BH2-]NC1=NCC(Br)=[S+]1  2.19 ± 0.04

O=C1CP2C[C@]1(S)[C@H](O)S2  0.00
CP1CC(=O)C(=S)C(O)S1  0.89 ± 0.03
CP1CC2(O)SC2=C(O)S1  1.61 ± 0.03
C=PSC(O)C(=S)C(=C)O  1.94 ± 0.03
CP1C=C2O[C@]2(S)[C@@H](O)S1  2.68 ± 0.03

COC1(Br)COCCO1  0.00
COCCOCC(=O)Br  0.26 ± 0.03
C=COCC(O)(Br)OC  0.47 ± 0.03
C=COC(Br)(CO)OC  0.58 ± 0.03